Substituent effects on [R]C(Cl)C[O-] ([1,2] hydrogen shift), computed (electronic energies, gas phase; closed-shell steps only; lowest routes found; from a machine-learned potential)

R = ethyl: CCC(Cl)C[O-] → CCC(Cl)[CH-]O

R,barrier / kJ/mol,reaction energy / kJ/mol
ethyl,251 ± 2,147 ± 2
methyl,251 ± 2,154 ± 2
isopropyl,252 ± 2,155 ± 2
4-methoxyphenyl,255 ± 4,141 ± 4
4-cyanophenyl,255 ± 4,141 ± 4
amino,255 ± 2,159 ± 1
4-(trifluoromethyl)phenyl,255 ± 4,141 ± 4
phenyl,256 ± 3,142 ± 3
hydroxymethyl,262 ± 2,176 ± 2